[4+2] cycloaddition, calculated (gas phase, no zero-point energy; relative to separate molecules; ±3 kJ/mol)

(reaction energy; kJ/mol)
C1=CC2=C(CC2)O1.O=C=CC=S → O=C=C[C@H]1S[C@H]2C=C3CC[C@]31O2: -76
C#CN=C=C.NC1C=C1CCl → C=C1N=C=C[C@H]2[C@H](N)[C@@]12CCl: -256
C=NC(=S)Cl.COc1nccnn1 → COC1=NC2C=NN1CN2C(=S)Cl: -47
C#CN=C=C.NC1C=C1CCl → C=C1N=C=C[C@H]2[C@@H](N)[C@@]12CCl: -248
C=C(Br)C1=NC1.SC1=CNO1 → S[C@]12CC(Br)=C3CN3[C@H]1NO2: -137
FC1=COCO1.N=CC(O)=S → OC1=CN[C@H]2OCO[C@@]2(F)S1: -141
BrC1=CCS1.CC1=NCC=C1 → CC1=C[C@H]2CN1[C@]1(Br)SC[C@H]21: -68
CCC1=CC1F.Fn1sccc1=S → CC[C@]12[C@H]3C=C(S[C@H]1[C@@H]2F)N(F)S3: -19
C#CC(=N)C=N.C=CNC1=NC1 → N=CC1=C=CCC(NC2=NC2)N1: -65
C/C(C=N)=C\F.C=C(N)N(C)O → CC1=CNC[C@](N)(N(C)O)[C@H]1F: -143